Calculated reaction energies (gas phase, no zero-point energy; closed-shell steps only; from a machine-learned potential, ±0.7 kcal/mol)

Reactions of CN(C)c1cccc(O)c1

| product | reaction energy (kcal/mol) |
|---|---|
| CN(C)C1=CC=CC(=O)C1 | 13.9 |
| CN(C)C1=CC(=O)CC=C1 | 13.6 |
| CN(C)C1=C=C(O)CC=C1 | 58.3 |
| CN(C)C1=CC(=O)C=CC1 | 11.8 |